Computed barriers for different R in [R]CC(=O)OC with chloride (substitution at carbon) (gas phase, electronic energies; relative to the pair in contact; products in contact; closed-shell steps only; lowest routes found; ±3 kJ/mol)

R = difluoromethyl: COC(=O)CC(F)F.[Cl-] → CCl.O=C([O-])CC(F)F

| R | barrier relative to R = H (kJ/mol) | reaction energy (kJ/mol) |
|---|---|---|
| benzyl | 0 | 31 |
| carboxymethyl | 67 | 96 |
| carboxy | 40 | 53 |
| cyano | -2 | 20 |
| aminomethyl | 16 | 49 |
| phenyl | -159 | 41 |
| difluoromethyl | 1 | 28 |
| propynyl | -179 | 25 |
| isopropyl | 12 | 46 |
| H | 0 | 36 |
(R = H: 265 kJ/mol)